Loss of methylamine, calculated barrier and reaction energy (gas phase, electronic energies; products apart; closed-shell steps only; ±0.6 kcal/mol)

barrier, reaction energy in kcal/mol
CNCC(C)CS>>C=C(C)CS.CN  67  16
CCC[C@H](C)C[C@H](C)NC>>C=CCC(C)CCC.CN  72  20
CC(C)(C)C(O)CN>>CC(C)(C)C=O.CN  97  17
CCC(C)(CN)NP>>CC/C(C)=N\P.CN  98  19
NCC(O)CC(F)(F)F>>CN.O=CCC(F)(F)F  98  20
NCC(O)CS>>CN.O=CCS  100  20